Easiest calculated reactions found for COC(=O)/C=C\Cl, by partner (electronic energies, gas phase; relative to separate molecules; products apart, ions in contact; machine-learned potential, ±0.03 eV)

| partner | products | barrier (eV) | reaction energy (eV) |
|---|---|---|---|
| formic acid | COC(O)(/C=C\Cl)OC=O | 0.76 | 0.30 |
| ammonia | CO/C(O)=C/C(N)Cl | 0.93 | 0.04 |
| dimethylborane | COC(=O)C(CCl)B(C)C | 0.24 | -1.64 |
| methanethiol | CO/C(O)=C/C(Cl)SC | 1.10 | -0.11 |
| hydrogen fluoride | COC(O)(F)/C=C\Cl | 1.45 | 0.15 |
| dimethylamine | COC(=O)/C=C\[NH+](C)C.[Cl-] | 0.65 | -0.32 |
| aniline | COC(=O)[C@@H]1[C@H]2C=C[C@](N)(C=C2)[C@@H]1Cl | 1.43 | 0.09 |
| 1-methoxybutadiene | COC(=O)[C@@H]1[C@@H](OC)C=CC[C@@H]1Cl | 0.92 | -1.89 |
| ozone | COC(=O)[C@@H]1OOO[C@@H]1Cl | 0.29 | -2.30 |
| methylborane | CBOC.O=C/C=C\Cl | 0.69 | -1.30 |